Computed reactant, transition state and product (gas phase, no zero-point energy; ±0.7 kcal/mol)

CO[C@H](CO)[C@@H](N)OCCl → C=O.COC(C=[NH2+])CO.[Cl-]

Start (Å)
C 1.600 1.940 0.365
O 1.847 0.550 0.465
C 0.686 -0.216 0.707
C 1.173 -1.597 1.090
O 0.089 -2.260 1.735
C -0.254 -0.197 -0.511
N -0.815 -1.465 -0.821
O -1.218 0.845 -0.190
C -2.123 1.132 -1.173
Cl -1.359 1.895 -2.636
H 2.571 2.426 0.330
H 1.042 2.298 1.233
H 1.037 2.191 -0.536
H 0.133 0.196 1.559
H 2.015 -1.474 1.772
H 1.498 -2.143 0.205
H 0.316 -3.185 1.829
H 0.311 0.144 -1.380
H -1.334 -1.477 -1.685
H -1.339 -1.867 -0.058
H -2.643 0.256 -1.555
H -2.820 1.865 -0.787

Saddle point (Å), 20.3 kcal/mol above the start
C 1.711 1.852 0.830
O 1.899 0.456 0.634
C 0.709 -0.282 0.658
C 1.111 -1.708 1.002
O -0.084 -2.454 1.214
C 0.004 -0.188 -0.675
N -0.790 -1.128 -1.096
O -1.138 1.491 -0.332
C -2.234 1.317 -0.897
Cl -1.894 0.760 -3.146
H 2.702 2.294 0.837
H 1.219 2.038 1.788
H 1.108 2.294 0.037
H 0.025 0.083 1.432
H 1.718 -1.668 1.906
H 1.708 -2.133 0.192
H 0.152 -3.349 1.465
H 0.416 0.462 -1.432
H -1.227 -0.972 -2.012
H -1.106 -1.839 -0.452
H -2.750 0.356 -0.828
H -2.846 2.176 -1.164

Product (Å), 14.5 kcal/mol from the start
C 1.686 1.767 0.888
O 1.960 0.407 0.567
C 0.825 -0.413 0.645
C 1.326 -1.812 0.957
O 0.189 -2.659 1.090
C 0.045 -0.326 -0.635
N -0.772 -1.205 -1.054
O -1.632 1.746 -0.037
C -2.513 1.888 -0.863
Cl -2.118 0.124 -3.176
H 2.613 2.310 0.738
H 1.372 1.852 1.930
H 0.904 2.182 0.251
H 0.149 -0.088 1.447
H 1.896 -1.763 1.884
H 1.984 -2.150 0.154
H 0.480 -3.530 1.363
H 0.163 0.551 -1.262
H -1.348 -0.920 -1.945
H -0.923 -2.035 -0.490
H -3.437 1.302 -0.825
H -2.436 2.626 -1.667

Bond lengths, start to saddle to product (Å; atoms in order): C6–O8 1.46, 2.06, 2.73; C9–Cl10 1.82, 2.34, 2.94